[R]CC(=O)NCN(C)C (loss of acetaldehyde): calculated barriers for 5 substituents R (gas phase, electronic energies; products apart; closed-shell steps only; lowest routes found; ±0.7 kcal/mol)

R = formyl: CN(C)CNC(=O)CC=O → CC=O.CN(C)CN=C=O

R,barrier / kcal/mol,reaction energy / kcal/mol
peroxycarboxy,80.8,16.0
dimethylphosphoryl,89.6,20.5
methylthio,86.5,19.6
H,86.0,15.1
formyl,84.1,16.1